Computed reactant, transition state and product (gas phase, no zero-point energy; from a machine-learned potential, ±0.03 eV)

C=CSN → NCC=S ([1,3] shift of a group)

Reactant (Å):
C 0.7 1.0 -0.7
C 0.2 -0.2 -1.0
S -0.6 -1.4 -0.0
N -0.6 -0.6 1.5
H 0.6 1.3 0.4
H 1.1 1.6 -1.4
H 0.2 -0.5 -2.1
H -0.0 -1.1 2.1
H -1.5 -0.4 1.8

Transition state (Å), 2.82 eV above it:
C 1.1 0.5 -0.2
C 0.6 -0.7 -0.8
S 0.2 -2.1 0.1
N -1.6 0.3 0.7
H 1.3 0.5 0.9
H 1.2 1.3 -0.8
H 0.5 -0.7 -1.9
H -0.9 -0.1 1.3
H -2.3 0.7 1.3

Product (Å), at -0.14 eV:
C 0.4 0.3 0.2
C 0.3 -1.1 -0.5
S 1.0 -2.4 0.1
N -0.9 0.9 0.2
H 0.8 0.1 1.2
H 1.1 0.9 -0.4
H -0.2 -1.1 -1.4
H -1.6 0.4 0.8
H -0.9 1.8 0.4

Changing bonds at start, saddle and product (Å; atoms numbered as listed): S3–N4 1.70, 3.01, 3.83; C1–N4 2.95, 2.82, 1.46


CC[C@@]1(C)OCC[C@@H](Cl)S1 → CCC1(C)OCC=CS1.Cl (loss of hydrogen chloride)

Reactant (Å):
C -2.3 -0.1 -0.2
C -1.5 0.6 0.9
C 0.1 0.5 0.8
C 0.6 1.3 2.0
O 0.6 -0.8 1.0
C 0.7 -1.6 -0.2
C 1.7 -1.1 -1.2
C 1.2 0.2 -1.8
Cl -0.1 -0.2 -3.1
S 0.7 1.5 -0.6
H -2.2 -1.2 -0.1
H -3.3 0.1 -0.1
H -1.9 0.1 -1.2
H -1.8 0.2 1.9
H -1.7 1.6 0.9
H 0.2 0.8 2.9
H 0.3 2.3 2.0
H 1.7 1.3 2.0
H 1.0 -2.6 0.2
H -0.3 -1.7 -0.7
H 2.6 -0.8 -0.7
H 1.9 -1.8 -2.0
H 2.0 0.7 -2.4

Transition state (Å), 1.75 eV above it:
C -2.2 -0.2 -0.3
C -1.5 0.5 0.9
C 0.1 0.6 0.9
C 0.5 1.4 2.1
O 0.7 -0.6 1.1
C 0.8 -1.5 -0.1
C 1.6 -1.0 -1.2
C 1.6 0.4 -1.4
Cl -0.3 -0.8 -3.5
S 0.7 1.5 -0.6
H -2.2 -1.3 -0.1
H -3.2 0.1 -0.3
H -1.7 -0.0 -1.3
H -1.8 0.1 1.8
H -1.8 1.6 0.8
H 0.1 1.0 3.0
H 0.1 2.4 2.0
H 1.6 1.5 2.1
H 1.1 -2.5 0.3
H -0.2 -1.7 -0.4
H 2.6 -1.4 -1.2
H 1.1 -1.3 -2.2
H 2.2 0.8 -2.2

Product (Å), at 0.48 eV:
C -2.3 -0.3 0.1
C -1.5 0.7 1.0
C -0.0 0.5 0.8
C 0.7 1.3 1.9
O 0.4 -0.8 1.0
C 0.7 -1.5 -0.2
C 1.9 -0.9 -0.9
C 1.9 0.4 -1.2
Cl -0.2 -1.1 -3.9
S 0.4 1.3 -0.8
H -2.1 -1.3 0.3
H -3.4 -0.1 0.3
H -2.2 -0.1 -0.9
H -1.7 0.4 2.0
H -1.8 1.7 0.8
H 0.5 0.8 2.9
H 0.4 2.3 2.0
H 1.8 1.3 1.8
H 1.0 -2.5 0.1
H -0.1 -1.5 -0.9
H 2.8 -1.5 -1.1
H 0.6 -0.6 -3.0
H 2.7 1.0 -1.7

Changing bonds at start, saddle and product (Å; atoms numbered as listed): C7–H22 1.09, 1.16, 2.54; C8–Cl9 1.81, 3.03, 3.75; Cl9–H22 2.76, 1.96, 1.28